Dissociation: 6 computed examples (gas phase, no zero-point energy; products in contact; closed-shell steps only)

reaction energy, barrier in kcal/mol
OON1CNC(F)S1 → FC1NCN=[S+]1.[O-]O: 22 ± 2, 28 ± 2
O=C/C(=C\CP)N(O)C=C=S → O=CC(=C\CP)/N=C\C#[S+].[OH-]: 35 ± 2, 39 ± 2
NOC(N)C1CC1 → N[O-].[NH2+]=CC1CC1: 56 ± 2, 57 ± 2
C[C@](N)(Cl)[C@H](O)C=O → CC(=[NH2+])C(O)C=O.[Cl-]: 8 ± 1, 22 ± 1
CCN/C(OC)=C(/N)CBr → C=C(N)/C(=[NH+]/CC)OC.[Br-]: 1 ± 1, 11 ± 1
[OH2+]CC1CC1 → O.[CH2+]C1CC1: 4 ± 1, 5 ± 1